Isomers, calculated energies in eV (gas phase, electronic energies; best shapes found; ±0.02 eV)

| isomer | energy |
|---|---|
| O=NOC1=NCCO1 | 0.00 |
| C/C=N\C(=O)[N+](=O)[O-] | 0.22 |
| O=[N+]([O-])C1=NCCO1 | 0.51 |
| [O-]/[N+](O)=C1\N=CCO1 | 1.06 |

| isomer | energy |
|---|---|
| CC1CCBN1 | 0.00 |
| B/N=C(/C)CC | 1.01 |
| CCC1(C)BN1 | 1.91 |
| CC[BH-]1[NH+]=C1C | 2.24 |